Computed reactions and their energies (gas phase, electronic energies; products apart; closed-shell steps only; machine-learned potential)

CC(C)C(C)(Cl)C(C)(C)NN
  C=C(C(C)C)C(C)(C)NN.Cl   reaction energy +0.58 ± 0.03 eV  (loss of hydrogen chloride)


CC/C(N=O)=N/CC(C)C
  CCC(=N/O)/N=C/C(C)C   reaction energy -0.89 ± 0.09 eV  ([1,5] hydrogen shift)
  CCC(/N=C\C(C)C)=N/O   reaction energy -0.88 ± 0.09 eV  ([1,5] hydrogen shift)
  C=CC.C=NC(CC)N=O   reaction energy +1.30 ± 0.09 eV  (loss of propene)
  C/C=C(/N=O)NCC(C)C   reaction energy -0.02 ± 0.09 eV  ([1,3] hydrogen shift)


CCC(CC)=C(F)OC
  CCC(C)(CC)C(=O)F   reaction energy -1.52 ± 0.03 eV  ([1,3] shift of a group)
  CC/C(F)=C(\CC)OC   reaction energy +0.18 ± 0.03 eV